Reactions found by calculation (gas phase, no zero-point energy; reactants and products apart; from a machine-learned potential, ±0.7 kcal/mol)

CSC(=O)C[C:1](=O)[O:2]C.c1ccc([OH:3])cc1 → CSC(=O)C[C:1](=O)[O:3]c1ccccc1.C[OH:2] (exchange): broken C1–O2, O3–H4; formed C1–O3, O2–H4; Ea = 46.1 kcal/mol   ΔE = 6.8 kcal/mol

COC(=O)C[C:1](SC)=[O:2].Oc1c[cH:3]cc[cH:4]1 → COC(=O)C[C@:1]1(SC)[O:2][C@H:3]2C=C[C@@H:4]1C(O)=C2 ([4+2] cycloaddition): formed C1–C4, O2–C3; Ea = 53.7 kcal/mol   ΔE = 31.7 kcal/mol

CO[C:1](CC(=O)SC)=[O:2].Oc1c[cH:4]cc[cH:3]1 → CO[C@@:1]1(CC(=O)SC)[O:2][C@H:3]2C=C[C@@H:4]1C=C2O ([4+2] cycloaddition): formed C1–C4, O2–C3; Ea = 60.4 kcal/mol   ΔE = 42.2 kcal/mol

CS[C:1](CC1CO1)=[O:2].c1cc[cH:4]c([OH:3])c1 → CS[C@:1](C[C@@H]1CO1)([OH:2])[C@H:4]1C=CC=CC1=[O:3] (addition): broken O3–H5; formed C1–C4, O2–H5; Ea = 32.5 kcal/mol   ΔE = 13.0 kcal/mol

CS[C:1](CC1CO1)=[O:2].c1ccc([OH:3])cc1 → CS[C@@:1](C[C@@H]1CO1)([OH:2])[O:3]c1ccccc1 (addition): broken O3–H4; formed C1–O3, O2–H4; Ea = 38.8 kcal/mol   ΔE = 0.5 kcal/mol

CSC(=O)CC1CO1.c1cc[cH:2]c([OH:1])c1 → C1=CC(=[O:1])[CH2:2]C=C1.CSC(=O)CC1CO1 (hydrogen shift, carried by another molecule): broken O1–H3; formed C2–H3; Ea = 44.3 kcal/mol   ΔE = 18.8 kcal/mol

CS[C:1](CN)=[O:2].c1cc[cH:4]c([OH:3])c1 → CS[C@@:1](CN)([OH:2])[C@H:4]1C=CC=CC1=[O:3] (addition): broken O3–H5; formed C1–C4, O2–H5; Ea = 33.3 kcal/mol   ΔE = 15.1 kcal/mol

CSC(=O)C[NH2:1].O[c:2]1cccc[cH:3]1 → CSC(=O)C[NH:1][C:2]1(O)C=CC=C[CH2:3]1 (addition): broken N1–H4; formed N1–C2, H4–C3; Ea = 65.8 kcal/mol   ΔE = 13.2 kcal/mol

CSC(=O)C[NH2:1].O[c:2]1cccc[cH:3]1 → CSC(=O)C[NH:1][C@@H:3]1C=CC=C[C@H:2]1O (addition): broken N1–H4; formed N1–C3, H4–C2; Ea = 75.9 kcal/mol   ΔE = 19.3 kcal/mol

CSC(=O)[CH2:1]C#[CH:2].[CH2:3]=[PH:4] → CSC(=O)[CH:1]=C=[CH:2][PH:4][CH3:3] (addition): broken C1–H5; formed C2–P4, H5–C3; Ea = 13.2 kcal/mol   ΔE = -36.4 kcal/mol

C#C[CH2:1]C(SC)=[O:2].[CH2:3]=[PH:4] → C#C/[CH:1]=C(/SC)[O:2][PH:4][CH3:3] (addition): broken C1–H5; formed O2–P4, H5–C3; Ea = 22.7 kcal/mol   ΔE = -19.7 kcal/mol

C=[PH:3].CSC(=O)C[C:1]#[CH:2] → C=[P:3][C:1](CC(=O)SC)=[CH2:2] (addition): broken P3–H4; formed C1–P3, C2–H4; Ea = 30.1 kcal/mol   ΔE = -44.4 kcal/mol

CS[C:2](=O)[CH2:1]C#[CH:3].[CH2:4]=[PH:5] → CS[C:2](=O)[CH2:4][PH:5][CH:3]=C=[CH2:1] (two become one): broken C1–C2; formed C2–C4, C3–P5; Ea = 33.9 kcal/mol   ΔE = -34.0 kcal/mol

C#C[CH2:1]C(SC)=[O:2].[CH2:3]=[PH:4] → C#C/[CH:1]=C(\SC)[O:2][CH2:3][PH2:4] (addition): broken C1–H5; formed O2–C3, H5–P4; Ea = 34.1 kcal/mol   ΔE = 0.9 kcal/mol

CSC(=O)[CH2:1]C#[C:2]C.[CH2:3]=[PH:4] → CSC(=O)[CH:1]=C=[C:2](C)[PH:4][CH3:3] (addition): broken C1–H5; formed C2–P4, H5–C3; Ea = 14.5 kcal/mol   ΔE = -32.9 kcal/mol

CSC(=O)C[C:1]#C[CH3:2].[CH2:3]=[PH:4] → CSC(=O)C[C:1](=C=[CH2:2])[CH2:3][PH2:4] (addition): broken C2–H5; formed C1–C3, H5–P4; Ea = 20.2 kcal/mol   ΔE = -23.5 kcal/mol

CSC([CH2:1]CC#N)=[O:2].[CH2:3]=[PH:4] → CS/C(=[CH:1]/CC#N)[O:2][PH:4][CH3:3] (addition): broken C1–H5; formed O2–P4, H5–C3; Ea = 25.8 kcal/mol   ΔE = -14.2 kcal/mol

CSC(=O)C[CH2:1]C#[N:2].[CH2:3]=[PH:4] → CSC(=O)C[CH:1]=C=[N:2][PH:4][CH3:3] (addition): broken C1–H5; formed N2–P4, H5–C3; Ea = 26.7 kcal/mol   ΔE = -7.3 kcal/mol

CSC(=O)C[CH2:1]C#[N:2].[CH2:3]=[PH:4] → CSC(=O)C[CH:1]=C=[N:2][CH2:3][PH2:4] (addition): broken C1–H5; formed N2–C3, H5–P4; Ea = 36.7 kcal/mol   ΔE = 7.6 kcal/mol

C=[PH:3].CSC(=O)CC[C:1]#[N:2] → C=[P:3][C:1](CCC(=O)SC)=[NH:2] (addition): broken P3–H4; formed C1–P3, N2–H4; Ea = 40.9 kcal/mol   ΔE = -8.6 kcal/mol

C=[PH:3].CS[C:1](CCC#N)=[O:2] → C=[P:3][O:2][CH:1](CCC#N)SC (addition): broken P3–H4; formed C1–H4, O2–P3; Ea = 43.9 kcal/mol   ΔE = -16.2 kcal/mol

C=[PH:3].C[S:2][C:1](=O)CCC#N → C=[P:3][C:1](=O)CCC#N.C[SH:2] (exchange): broken C1–S2, P3–H4; formed C1–P3, S2–H4; Ea = 56.9 kcal/mol   ΔE = 7.4 kcal/mol

CSC(=O)C[c:1]1cc[cH:2]cc1.[CH2:3]=[PH:4] → CSC(=O)C[C@@:1]12C=C[C@@H:2](C=C1)[CH2:3][PH:4]2 ([4+2] cycloaddition): formed C1–P4, C2–C3; Ea = 21.4 kcal/mol   ΔE = -5.9 kcal/mol

CSC([CH2:1]c1ccccc1)=[O:2].[CH2:3]=[PH:4] → CS/C(=[CH:1]/c1ccccc1)[O:2][PH:4][CH3:3] (addition): broken C1–H5; formed O2–P4, H5–C3; Ea = 24.3 kcal/mol   ΔE = -19.2 kcal/mol

C=[PH:3].CSC(=O)Cc1cc[cH:2][cH:1]c1 → C=[P:3][CH:1]1C=C(CC(=O)SC)C=C[CH2:2]1 (addition): broken P3–H4; formed C1–P3, C2–H4; Ea = 44.5 kcal/mol   ΔE = 5.9 kcal/mol

C=[PH:3].CSC(=O)C[c:1]1cccc[cH:2]1 → C=[P:3][C@H:2]1C=CC=C[C@@H:1]1CC(=O)SC (addition): broken P3–H4; formed C1–H4, C2–P3; Ea = 52.8 kcal/mol   ΔE = 7.4 kcal/mol

C=[PH:3].C[S:2][C:1](=O)Cc1ccccc1 → C=[P:3][C:1](=O)Cc1ccccc1.C[SH:2] (exchange): broken C1–S2, P3–H4; formed C1–P3, S2–H4; Ea = 56.1 kcal/mol   ΔE = 8.5 kcal/mol

CSC(=O)C[CH2:1]C#[CH:2].[CH2:3]=[PH:4] → CSC(=O)C[CH:1]=C=[CH:2][PH:4][CH3:3] (addition): broken C1–H5; formed C2–P4, H5–C3; Ea = 14.5 kcal/mol   ΔE = -32.0 kcal/mol

C#CCC[C:1](SC)=[O:2].C=[PH:3] → C#CCC[C:1](SC)([OH:2])[P:3]=C (addition): broken P3–H4; formed C1–P3, O2–H4; Ea = 43.8 kcal/mol   ΔE = -3.7 kcal/mol